Hydrogen shift, calculated (gas phase, no zero-point energy; closed-shell steps only)

(barrier, reaction energy; kJ/mol)
NOC1(CP)CPNC1=S | NO[C@]1(CP)CP=[NH+][C@@H]1[S-] | 275 ± 9 | +158 ± 3
C1C[C@H]2C[C@@H](C1)O2 | [CH-]1[C@H]2CCC[C@@H]1[OH+]2 | 376 ± 1 | +366 ± 1
CB1CCSC1(C)F | C[B-]1=CC[SH+]C1(C)F | 238 ± 2 | +206 ± 2
C[SiH2]C1=CCCO1 | C[SiH2]C1=C[CH-]C[OH+]1 | 335 ± 2 | +293 ± 2
CC1(C)CCC(=O)N(O)C1 | CC1(C)CC=C([O-])[NH+](O)C1 | 323 ± 3 | +147 ± 3
CN1CC(=S)CN1 | C[N+]1=NCC([S-])C1 | 246 ± 2 | +98 ± 9